Calculated barriers (gas phase, electronic energies; relative to separate molecules; ±4 kJ/mol)

O=c1son(Cl)c1=S.ON1CC=C1Cl

| product | barrier (kJ/mol) | kind |
|---|---|---|
| O=C1SON(Cl)[C@H]1S[C@]1(Cl)C=CN1O | 113 | addition |
| ON1C[C@H]2OC3=C(S[C@]21Cl)N(Cl)OS3 | 128 | [4+2] cycloaddition |